Computed reactions, easiest found (gas phase, electronic energies; reactants and products apart; closed-shell steps only)

C#C/C=C\OC.N#CC1(O)CC1

| product | barrier (kcal/mol) | reaction energy (kcal/mol) | kind |
|---|---|---|---|
| CO/C=C\C1=CC2=NC2(O)CC1 | 60 ± 1 | -21 ± 1 |  |


BC(CC)(CO)OCNC

| product | barrier (kcal/mol) | reaction energy (kcal/mol) | kind |
|---|---|---|---|
| [BH3-]C(CC)(CO)O/C=[NH+]/C | 19 ± 1 | 4 ± 1 | [1,4] hydrogen shift |


C/N=C\C(C#N)=C\CBr

| product | barrier (kcal/mol) | reaction energy (kcal/mol) | kind |
|---|---|---|---|
| C=CC(Br)(C#N)/C=N\C | 48 ± 2 | 10 ± 1 | [1,3] shift of a group |
| CN1C=C(C#N)C1CBr | 54 ± 1 | 10 ± 1 | ring closure (ring of 4) |
| C/N=C\C(=C=N)/C=C/Br | 60 ± 1 | 24 ± 1 | [1,5] hydrogen shift |
| C=[NH+][CH-]/C(C#N)=C/CBr | 66 ± 1 | 19 ± 1 | [1,2] hydrogen shift |
| C/N=C\C(C#N)/C=C/Br | 83 ± 1 | 8 ± 1 | [1,3] hydrogen shift |


S=C1CC(CCBr)C1

| product | barrier (kcal/mol) | reaction energy (kcal/mol) | kind |
|---|---|---|---|
| SC1=CC(CCBr)C1 | 58 ± 1 | 6 ± 1 |  |
| Br.C=CC1CC(=S)C1 | 60 ± 1 | 21 ± 1 | loss of hydrogen bromide |


CC(S)N(C)CCl

| product | barrier (kcal/mol) | reaction energy (kcal/mol) | kind |
|---|---|---|---|
| CC([S-])[NH+](C)CCl | 34 ± 1 | 23 ± 1 | [1,3] hydrogen shift |
| C=CS.CNCCl | 76 ± 1 | 20 ± 1 |  |
| CN(CCl)CCS | 78 ± 1 | 1 ± 1 |  |


CN([SiH3])OC(C)(C)O

| product | barrier (kcal/mol) | reaction energy (kcal/mol) | kind |
|---|---|---|---|
| CN[SiH2]OC(C)(C)O | 44 ± 1 | -76 ± 1 |  |
| C=N[SiH3].CC(C)(O)O | 55 ± 1 | -18 ± 1 |  |
| C=C(C)ON(C)[SiH3].O | 69 ± 1 | 20 ± 1 | loss of water |
| C.CC(=O)ON(C)[SiH3] | 84 ± 1 | 1 ± 1 | loss of methane |